Computed reactions, easiest found (gas phase, no zero-point energy; reactants and products apart; closed-shell steps only; ±0.8 kcal/mol)

{"reactant": "COC#CBr.COC(=O)CF", "reactions_kcal_mol": [{"product": "COC(O)(CF)/C(Br)=C1\\CO1", "barrier": 55.7, "reaction_energy": -18.3}, {"product": "COC(CF)(OC)C(Br)=C=O", "barrier": 61.2, "reaction_energy": -31.2}, {"product": "COC(=O)C/C(Br)=C(\\F)OC", "barrier": 64.8, "reaction_energy": -59.9}, {"product": "CO/C(OC(=O)CF)=C(/C)Br", "barrier": 74.8, "reaction_energy": -54.3}]}
{"reactant": "CCCC(O)(OC)C(N)N", "reactions_kcal_mol": [{"product": "CCCC(=O)C(N)N.CO", "barrier": 48.5, "reaction_energy": 15.6, "type": "loss of methanol"}, {"product": "CCCC(O)(C=N)OC.N", "barrier": 67.5, "reaction_energy": 17.8, "type": "loss of ammonia"}, {"product": "CC/C=C(\\O)C(N)N.CO", "barrier": 70.6, "reaction_energy": 23.3, "type": "loss of methanol"}, {"product": "CCC.COC(=O)C(N)N", "barrier": 88.4, "reaction_energy": 3.4}, {"product": "CCCC(OC)C(=N)N.O", "barrier": 93.5, "reaction_energy": 8.4, "type": "loss of water"}]}
{"reactant": "CC1ONC(=N)ON1CC=O", "reactions_kcal_mol": [{"product": "CC(/N=C/C=O)ONC(N)=O", "barrier": 38.6, "reaction_energy": -48.7}, {"product": "CC(/N=C\\C=O)ONC(N)=O", "barrier": 43.9, "reaction_energy": -43.5}, {"product": "CC1ON=C(N)ON1CC=O", "barrier": 49.9, "reaction_energy": -8.2, "type": "[1,3] hydrogen shift"}, {"product": "CC(=O)N(CC=O)OC(=N)N", "barrier": 59.8, "reaction_energy": -55.2}, {"product": "C=CO.CC1=NOC(=N)NO1", "barrier": 61.5, "reaction_energy": 11.6}, {"product": "CC(ONC#N)N(O)CC=O", "barrier": 71.1, "reaction_energy": 11.5}, {"product": "CC(ON=C=N)N(O)CC=O", "barrier": 73.1, "reaction_energy": 17.4}]}
{"reactant": "CC(O)OCF.CN/C=N/CCl", "reactions_kcal_mol": [{"product": "CC(O)O.CN/C(CF)=N/CCl", "barrier": 100.6, "reaction_energy": -4.0}]}